Computed reactions and barriers (gas phase, no zero-point energy; from a machine-learned potential)

reactant: C[C@@]1(CF)C[BH:2][C@H:1](C)[CH2:3]1
product: CC(CF)(C[BH2:2])/[CH:3]=[CH:1]/C
bonds: broken C1–B2, C3–H4; formed B2–H4
barrier: 39.8 ± 0.7 kcal/mol
reaction energy: +24.9 ± 0.6 kcal/mol

reactant: C[C@H]1B[CH2:1][C@@:2](C)([CH2:3][F:4])C1
product: C[C@H]1B[CH2:1][CH2:3][C@@:2](C)([F:4])C1
bonds: broken C1–C2, C3–F4; formed C1–C3, C2–F4
barrier: 77.9 ± 0.6 kcal/mol
reaction energy: -8.1 ± 0.6 kcal/mol

reactant: C[C@H]1B[CH2:1][C@:2](CF)([CH3:3])C1
product: CC(B[CH3:1])C[C:2](CF)=[CH2:3]
bonds: broken C1–C2, C3–H4; formed C1–H4
barrier: 79.7 ± 2.1 kcal/mol
reaction energy: +17.1 ± 0.6 kcal/mol

reactant: C[C@H]1B[CH2:1][C@@:2](C)(CF)[CH2:3]1
product: CC(B[CH3:1])/[CH:3]=[C:2](/C)CF
bonds: broken C1–C2, C3–H4; formed C1–H4
barrier: 85.8 ± 2.1 kcal/mol
reaction energy: +14.4 ± 0.6 kcal/mol